Isomers by computed energy, kcal/mol (gas phase, electronic energies; best shapes found; machine-learned potential)

| isomer | energy |
|---|---|
| C=C(C)C/N=C/C(C)=S | 0.0 |
| C=N/C=C(\C)SC(=C)C | 4.9 ± 0.6 |
| C=C(C)C/N=C\C(C)=S | 7.7 ± 0.6 |
| C=C(C)SC(=C)/C=N\C | 11.4 ± 0.6 |
| C=C(C)SC1(C)C=NC1 | 13.8 ± 0.6 |

| isomer | energy |
|---|---|
| CSC1=C(O)CN(C)C1(N)F | 0.0 |
| CSC(=C=O)C(N)(F)N(C)C | 15.2 ± 0.8 |
| CN(C)C(N)(F)C1=C(O)CS1 | 20.9 ± 0.8 |

| isomer | energy |
|---|---|
| CC1CCCNS1 | 0.0 |
| C[C@H]1C[C@H](C)SN1 | 0.9 ± 0.5 |
| C[C@H]1C[C@@H](C)NS1 | 1.1 ± 0.5 |
| C=CCC(C)SN | 16.0 ± 0.5 |

| isomer | energy |
|---|---|
| CC1=NC(=O)CC1(C)CCl | 0.0 |
| C=C(N=C=O)C(C)(C)CCl | 10.6 ± 0.7 |
| CC1=NC(O)=CC1(C)CCl | 13.4 ± 0.7 |
| COC1=NC(C)=C(CCl)C1 | 18.0 ± 0.7 |
| CC(=N)C(C)(C=C=O)CCl | 29.9 ± 0.7 |

| isomer | energy |
|---|---|
| CC[C@H]1N[C@@H](SN)CO1 | 0.0 |
| C/C=N/C(COC)SN | 17.8 ± 0.6 |
| C=CNC(COC)SN | 22.8 ± 0.6 |

| isomer | energy |
|---|---|
| CC[C@H](C)C[C@H](C)C=O | 0.0 |
| CCC(C)/C=C(/C)CO | 10.5 ± 0.4 |
| C=C(CO)CC(C)CC | 11.4 ± 0.4 |
| C=C(C)COC(C)CC | 15.7 ± 0.4 |
| CC[C@H](C)C[C@@]1(C)CO1 | 17.8 ± 0.4 |

| isomer | energy |
|---|---|
| CC(=O)/C=C(/NO)C(=O)CBr | 0.0 |
| C/C(O)=C\C(=N\O)C(=O)CBr | 0.8 ± 0.8 |
| CC(O)=C=C(NO)C(=O)CBr | 23.4 ± 0.8 |

| isomer | energy |
|---|---|
| C/C(O)=C(/C=N)CC=S | 0.0 |
| C/C(O)=C(\C=N)CC=S | 3.7 ± 0.7 |
| C[C@]1(O)N[C@@H]2SCC=C21 | 18.9 ± 0.7 |
| CC1(O)NC=C1CC=S | 26.6 ± 0.7 |
| C[C@]1(O)N=C[C@]12C[C@H]2S | 27.3 ± 0.7 |

| isomer | energy |
|---|---|
| O=C/C=C/CCSS | 0.0 |
| CC(C=S=S)CC=O | 8.1 ± 0.6 |
| O=CC[C@H]1C[C@H]1SS | 9.5 ± 0.6 |

| isomer | energy |
|---|---|
| CC[C@H]1S[C@@H](C)[C@@H](C)[C@@H]1F | 0.0 |
| CCC[C@]1(F)S[C@@H](C)[C@H]1C | 11.1 ± 0.7 |
| CC/C=C(\F)[C@H](C)[C@H](C)S | 18.4 ± 0.7 |
| CC[C@@H]1[C@@H](F)[C@H](C)[C@@]1(C)S | 18.8 ± 0.7 |